Computed barriers and reaction energies (gas phase, electronic energies; reactants and products apart; closed-shell steps only)

CC(S)O[NH2:1].[CH2:2]1[O:3][CH2:4][S:5][SiH2:6]1 → C[C@@H](S)O[NH2+:1][Si@@H:6]([CH3:2])[S-:5].[O:3]=[CH2:4] (exchange): broken C2-O3, C4-S5, Si6-H7; formed N1-Si6, C2-H7; energy change -63 ± 3 kJ/mol, barrier 256 ± 3 kJ/mol

---

CC/[N:1]=C1\SCCC[NH:2]1 → CC[NH:1]C1=[N:2]CCCS1 ([1,3] hydrogen shift): broken N2-H3; formed N1-H3; energy change -14 ± 3 kJ/mol, barrier 178 ± 3 kJ/mol

CC/N=[C:1]1/[NH:2]CCC[S:3]1 → CCN=[C:1]=[N:2]CCC[SH:3] (rearrangement): broken C1-S3, N2-H4; formed S3-H4; energy change 73 ± 3 kJ/mol, barrier 224 ± 3 kJ/mol

C[CH2:1]/N=C1/NCC[CH2:2][S:3]1 → C/[CH:1]=N/C(NCC[CH3:2])=[S:3] (rearrangement): broken C1-H4, C2-S3; formed C2-H4; energy change -5 ± 3 kJ/mol, barrier 387 ± 3 kJ/mol

CC/N=C1\SC[CH2:3][CH2:2][NH:1]1 → CC/N=C(\SC[CH3:3])[N:1]=[CH2:2] (rearrangement): broken N1-H4, C2-C3; formed C3-H4; energy change 82 ± 3 kJ/mol, barrier 463 ± 3 kJ/mol

---

CC[N:1](CCC[SH:3])[CH3:2] → CC[NH:1]CCC[S:3][CH3:2] (rearrangement): broken N1-C2, S3-H4; formed N1-H4, C2-S3; energy change -18 ± 2 kJ/mol, barrier 291 ± 2 kJ/mol

CCN(C)C[CH2:1][CH2:2][SH:3] → CCN(C)C[CH:1]=[CH2:2].[SH2:3] (loss of hydrogen sulfide): broken C1-H4, C2-S3; formed S3-H4; energy change 89 ± 2 kJ/mol, barrier 310 ± 2 kJ/mol

CCN(C)[CH2:1][CH2:2][CH2:3]S → CCN(C)[CH:1]=[CH2:2].S[CH3:3] (loss of methanethiol): broken C1-H4, C2-C3; formed C3-H4; energy change 78 ± 2 kJ/mol, barrier 373 ± 9 kJ/mol

CC[N:1](CC[CH2:3]S)[CH3:2] → CC[NH:1]CC[CH:3](S)[CH3:2] (rearrangement): broken N1-C2, C3-H4; formed N1-H4, C2-C3; energy change -30 ± 2 kJ/mol, barrier 409 ± 2 kJ/mol

---

CCC(C)(C)[C:2](=[CH2:1])[O:3]C#[C:4]F → CCC(C)(C)[C:2]#[CH:1].F[CH:4]=C=[O:3] (fragmentation): broken C1-H5, C2-O3; formed C4-H5; energy change -18 ± 3 kJ/mol, barrier 177 ± 3 kJ/mol

---

N[NH:1][CH2:2][S:3]B(O)O → N[N:1]=[CH2:2].OB(O)[SH:3] (fragmentation): broken N1-H4, C2-S3; formed S3-H4; energy change 80 ± 2 kJ/mol, barrier 213 ± 2 kJ/mol

OB(O)[S:4][CH2:3][NH:2][NH2:1] → OB(O)[S:4][NH2:1].[NH:2]=[CH2:3] (fragmentation): broken N1-N2, C3-S4; formed N1-S4; energy change 51 ± 2 kJ/mol, barrier 355 ± 9 kJ/mol

---

N/[N:4]=N/[CH2:3][CH2:2][NH2:1] → N[NH:4]N=[CH2:3].[NH:1]=[CH2:2] (fragmentation): broken N1-H5, C2-C3; formed N4-H5; energy change 151 ± 2 kJ/mol, barrier 232 ± 2 kJ/mol

N[CH2:1]C/[N:2]=[N:3]/N → N[CH:1]1C[N:2]1[NH:3]N (rearrangement): broken C1-H4; formed C1-N2, N3-H4; energy change 118 ± 2 kJ/mol, barrier 278 ± 9 kJ/mol

N/[N:3]=[N:2]/CC[NH2:1] → N[N:3]1[NH:1]CC[NH:2]1 (rearrangement): broken N1-H4; formed N1-N3, N2-H4; energy change 98 ± 2 kJ/mol, barrier 286 ± 9 kJ/mol

NC[CH2:1]/N=[N:2]/N → NC/[CH:1]=N/[NH:2]N ([1,3] hydrogen shift): broken C1-H3; formed N2-H3; energy change 51 ± 2 kJ/mol, barrier 296 ± 2 kJ/mol

NC[CH2:1]/N=N/[NH2:2] → NC/[CH:1]=N/N=[NH:2].[H:3][H:4] (loss of hydrogen): broken C1-H3, N2-H4; formed H3-H4; energy change 155 ± 2 kJ/mol, barrier 393 ± 2 kJ/mol

---

C[C@@H:1]([NH2:2])[C@@H:3](N)CNS → C/[CH:1]=[C:3](\N)CNS.[NH3:2] (loss of ammonia): broken C1-N2, C3-H4; formed N2-H4; energy change 49 ± 2 kJ/mol, barrier 305 ± 2 kJ/mol

C[C@@H](N)[C@@H:1]([NH2:2])[CH2:3]NS → CC(N)/[CH:1]=[CH:3]\NS.[NH3:2] (loss of ammonia): broken C1-N2, C3-H4; formed N2-H4; energy change 63 ± 2 kJ/mol, barrier 311 ± 2 kJ/mol

N[C@@H](CNS)[C@@H:2]([CH3:1])[NH2:3] → NC(CNS)[CH:2]=[NH:3].[CH4:1] (loss of methane): broken C1-C2, N3-H4; formed C1-H4; energy change 82 ± 2 kJ/mol, barrier 364 ± 9 kJ/mol

C[C@H](N)[C@H:1]([NH2:2])[CH2:3]NS → CC(N)[CH:1]=[NH:2].SN[CH3:3] (fragmentation): broken C1-C3, N2-H4; formed C3-H4; energy change 90 ± 2 kJ/mol, barrier 444 ± 2 kJ/mol

---

C1PC(=[CH2:2])C1=[CH2:1].OP1=[CH:3][CH:4]=1 → OP1[C@@H:3]2[CH2:2]C3=C(CP3)[CH2:1][C@H:4]12 ([4+3] cycloaddition): formed C1-C4, C2-C3; energy change -228 ± 3 kJ/mol, barrier 56 ± 3 kJ/mol

C=C1C[PH:1]C1=[CH2:2].OP1=[CH:3][CH:4]=1 → C=C1C[P:1]=C1[CH2:2][CH:3]1P(O)[CH2:4]1 (addition): broken P1-H5; formed C2-C3, H5-C4; energy change -172 ± 3 kJ/mol, barrier 76 ± 3 kJ/mol

C1=P([OH:3])=C1.C=C1PC[C:2]1=[CH2:1] → C=C1PC[C:2]1([CH3:1])[O:3]P1=CC=1 (addition): broken O3-H4; formed C1-H4, C2-O3; energy change -66 ± 3 kJ/mol, barrier 183 ± 3 kJ/mol

C=[C:3]1C(=[CH2:1])C[PH:2]1.OP1=[CH:4][CH:5]=1 → C=[C:3]=C1C[PH:2][C@@H:5]2P(O)[C@@H:4]2[CH2:1]1 (two become one): broken P2-C3; formed C1-C4, P2-C5; energy change -166 ± 3 kJ/mol, barrier 199 ± 3 kJ/mol

---

CC1=[CH:1]CSC[C:2]1(N)[CH2:3][OH:4] → CC1=[C:2](N)CSC[CH2:1]1.[CH2:3]=[O:4] (loss of formaldehyde): broken C2-C3, O4-H5; formed C1-H5; energy change 75 ± 3 kJ/mol, barrier 189 ± 3 kJ/mol

CC1=CCSC[C:1]1([NH2:2])[CH2:3]O → CC1=CCSC/[C:1]1=[CH:3]/O.[NH3:2] (loss of ammonia): broken C1-N2, C3-H4; formed N2-H4; energy change 49 ± 3 kJ/mol, barrier 323 ± 3 kJ/mol

C[C:1]1=CCSC[C:2]1(CO)[NH2:3] → C/[CH:1]=C/CSC[C:2](CO)=[NH:3] (rearrangement): broken C1-C2, N3-H4; formed C1-H4; energy change 60 ± 3 kJ/mol, barrier 331 ± 9 kJ/mol

C[C:1]1=[CH:2]CSCC1(N)C[OH:3] → C[C@@H:1]1[C@]2(N)CSC[C@H:2]1[O:3]C2 (rearrangement): broken O3-H4; formed C1-H4, C2-O3; energy change -27 ± 3 kJ/mol, barrier 345 ± 3 kJ/mol

CC1=CCSC[C:1]1(N)[CH2:2][OH:3] → CC1=CCSC[CH:1]1N.[CH2:2]=[O:3] (loss of formaldehyde): broken C1-C2, O3-H4; formed C1-H4; energy change 93 ± 3 kJ/mol, barrier 392 ± 3 kJ/mol

---

CCC1=[C:1]=CCC[C:2](C)(N)[CH2:3]1 → CCC([C:1]1=CCC[C:2]1(C)N)=[CH2:3] ([1,3] shift of a group): broken C2-C3; formed C1-C2; energy change -109 ± 3 kJ/mol, barrier 248 ± 9 kJ/mol

CCC1=C=CCC[C:1](C)([NH2:2])[CH2:3]1 → CCC(=C=CCC[C:1](C)=[NH:2])[CH3:3] (rearrangement): broken C1-C3, N2-H4; formed C3-H4; energy change -17 ± 3 kJ/mol, barrier 389 ± 3 kJ/mol

CCC1=C=CC[CH2:1][C:2](C)([NH2:3])C1 → CCC(=C=CC[CH3:1])C[C:2](C)=[NH:3] (rearrangement): broken C1-C2, N3-H4; formed C1-H4; energy change -16 ± 3 kJ/mol, barrier 411 ± 3 kJ/mol

CCC1=C=CCC[C:1]([CH3:2])([NH2:3])C1 → CCC1=C=CCC[C:1](=[NH:3])C1.[CH4:2] (loss of methane): broken C1-C2, N3-H4; formed C2-H4; energy change 51 ± 3 kJ/mol, barrier 416 ± 3 kJ/mol

---

C=C[C:1](C)([Br:2])[CH2:3]CN → C=C/[C:1](C)=[CH:3]\CN.[BrH:2] (loss of hydrogen bromide): broken C1-Br2, C3-H4; formed Br2-H4; energy change 74 ± 3 kJ/mol, barrier 180 ± 2 kJ/mol

C=C[C:1](CCN)([CH3:2])[Br:3] → C=C[C:1](CCN)=[CH2:2].[BrH:3] (loss of hydrogen bromide): broken C1-Br3, C2-H4; formed Br3-H4; energy change 77 ± 3 kJ/mol, barrier 185 ± 2 kJ/mol

CC(Br)(CC[NH2:3])[CH:2]=[CH2:1] → C[C@@]1(Br)CC[NH:3][C@H:2]1[CH3:1] (rearrangement): broken N3-H4; formed C1-H4, C2-N3; energy change -62 ± 2 kJ/mol, barrier 215 ± 2 kJ/mol

C=[CH:1][C:2](C)(CCN)[Br:3] → C=[C:1]=[C:2](C)CCN.[BrH:3] (loss of hydrogen bromide): broken C1-H4, C2-Br3; formed Br3-H4; energy change 130 ± 3 kJ/mol, barrier 231 ± 9 kJ/mol

CC(Br)(CC[NH2:3])[CH:2]=[CH2:1] → C[C@@]1(Br)CC[NH:3][C@@H:2]1[CH3:1] (rearrangement): broken N3-H4; formed C1-H4, C2-N3; energy change -68 ± 2 kJ/mol, barrier 235 ± 2 kJ/mol

C=CC(C)(Br)[CH2:1][CH2:2][NH2:3] → C=CC(C)(Br)[CH:1]=[CH2:2].[NH3:3] (loss of ammonia): broken C1-H4, C2-N3; formed N3-H4; energy change 63 ± 2 kJ/mol, barrier 289 ± 3 kJ/mol

---

C=NC/[CH:3]=C/[NH2:4].NCC1C[C:1]1=[O:2] → C=NC[C@@H:3](C=[NH:4])[C@:1]1([OH:2])C[C@H]1CN (addition): broken N4-H5; formed C1-C3, O2-H5; energy change -136 ± 4 kJ/mol, barrier 99 ± 4 kJ/mol

C=NC/[CH:3]=[CH:4]/N.NC[CH:1]1CC1=[O:2] → C=NC[CH2:3][CH:4](N)[O:2]C1=[C:1](CN)C1 (addition): broken C1-H5; formed O2-C4, H5-C3; energy change 13 ± 4 kJ/mol, barrier 170 ± 4 kJ/mol

C=NC/C=C/[NH2:3].NCC1[CH2:1][C:2]1=O → C=NC/C=C/[NH:3][C:2](=O)C(CN)[CH3:1] (two become one): broken C1-C2, N3-H4; formed C1-H4, C2-N3; energy change -256 ± 4 kJ/mol, barrier 222 ± 4 kJ/mol